Substituent effects on [R]CC(=O)Cl with phosphaethene (addition), calculated (electronic energies, gas phase; relative to separate molecules; lowest routes found; ±0.6 kcal/mol)

R = dimethylphosphino: C=P.CP(C)CC(=O)Cl → CP(C)/C=C(\Cl)OCP

| R | barrier (kcal/mol) | reaction energy (kcal/mol) |
|---|---|---|
| 4-(trifluoromethyl)phenyl | 36 | +4 |
| bromo | 37 | +5 |
| formyl | 37 | +2 |
| trifluoromethoxy | 37 | +5 |
| fluoro | 38 | +6 |
| acetyl | 38 | +4 |
| dimethylphosphino | 39 | +7 |
| H | 39 | +8 |